Lowest calculated barriers found (gas phase, electronic energies; reactants and products apart; closed-shell steps only; from a machine-learned potential)

**COC(=N)OC1(N)CCN1**

| product | barrier (kcal/mol) | reaction energy (kcal/mol) | kind |
|---|---|---|---|
| COC(N)=O.N=C1CCN1 | 7.5 ± 0.7 | -11.2 ± 0.7 |  |
| COC(=N)OC(=N)CCN | 54.7 ± 0.7 | -10.3 ± 0.7 |  |

**CC(N)(CN)O/C(O)=C/S**

| product | barrier (kcal/mol) | reaction energy (kcal/mol) | kind |
|---|---|---|---|
| C/C(N)=C/N.O=C(O)CS | 22.4 ± 0.7 | -5.9 ± 0.7 |  |
| C/C(N)=C\N.O=C(O)CS | 27.2 ± 0.7 | -2.2 ± 0.7 |  |
| CC(=O)CN.N.O=C=CS | 33.6 ± 0.7 | 24.6 ± 0.7 |  |
| CC(N)(CN)OC(=O)C=S.[H][H] | 56.9 ± 0.7 | 19.3 ± 0.7 | loss of hydrogen |

**C=[N+]=[N-].O=S=O**

| product | barrier (kcal/mol) | reaction energy (kcal/mol) | kind |
|---|---|---|---|
| O=S1N=NCO1 | 14.8 ± 0.5 | -4.0 ± 0.5 | [3+2] cycloaddition |
| N#N.O=S1CO1 | 17.3 ± 0.5 | -31.8 ± 0.4 |  |
| C#[N+]/N=S(\[O-])O | 37.2 ± 0.5 | 26.6 ± 0.5 | addition |
| [N-]=[N+]=CS(=O)O | 38.3 ± 0.5 | 7.8 ± 0.5 | addition |

**CN1CC=CC1(C)CN**

| product | barrier (kcal/mol) | reaction energy (kcal/mol) | kind |
|---|---|---|---|
| C=C(/C=C\CNC)CN | 68.7 ± 0.6 | 15.6 ± 0.6 |  |
| CN1C[C@H]2C[C@]1(C)[C@H]2N | 72.4 ± 0.6 | 6.7 ± 0.6 |  |
| C[NH+]1C=C[CH-]C1(C)CN | 74.2 ± 0.6 | 39.6 ± 0.6 | [1,2] hydrogen shift |
| C[C@H]1[C@H]2CN(C)[C@@]12CN | 75.5 ± 0.6 | 32.0 ± 0.6 |  |
| C.Cn1cccc1CN | 76.5 ± 0.6 | -8.5 ± 0.6 | loss of methane |
| CN1C[C@H]2C[C@]1(C)CN2 | 102.4 ± 0.6 | -6.0 ± 0.6 |  |

**CCCC(C)/N=C(/C)CC**

| product | barrier (kcal/mol) | reaction energy (kcal/mol) | kind |
|---|---|---|---|
| C=CCCC.CCC(C)=N | 68.5 ± 0.7 | 20.6 ± 0.7 |  |
| C.C=C(C)/N=C(/C)CCC | 86.6 ± 0.7 | 16.9 ± 0.7 | loss of methane |
| C.C/C=C(C)\N=C/CCC | 90.7 ± 0.7 | 20.5 ± 0.7 | loss of methane |
| C.C=CC(C)/N=C(/C)CC | 104.5 ± 2.1 | 22.8 ± 0.7 | loss of methane |

**CC1(C)CCC=C1N**

| product | barrier (kcal/mol) | reaction energy (kcal/mol) | kind |
|---|---|---|---|
| CC1(C)CCCC1=N | 71.0 ± 0.6 | -2.5 ± 0.6 | [1,3] hydrogen shift |
| C.CC1=C(N)C=CC1 | 77.7 ± 0.6 | 17.3 ± 0.6 | loss of methane |
| C[C@]12CCC[C@@]1(N)C2 | 82.1 ± 0.6 | 11.9 ± 0.6 |  |
| CC(C)CCC=C=N | 103.0 ± 0.6 | 25.3 ± 0.6 |  |

**CS/N=C/O**

| product | barrier (kcal/mol) | reaction energy (kcal/mol) | kind |
|---|---|---|---|
| CSNC=O | 35.1 ± 0.4 | -10.3 ± 0.3 | [1,3] hydrogen shift |
| C=S.N=CO | 63.0 ± 0.3 | 16.3 ± 0.4 |  |
| CSN=C=O.[H][H] | 86.0 ± 0.3 | 17.6 ± 0.4 | loss of hydrogen |

**C=C/C=C\OC.O=S=O**

| product | barrier (kcal/mol) | reaction energy (kcal/mol) | kind |
|---|---|---|---|
| COC1C=CCS(=O)O1 | 13.3 ± 0.7 | -5.8 ± 0.7 | [4+2] cycloaddition |
| CO/C=C\C1CS(=O)O1 | 37.4 ± 0.6 | 10.3 ± 0.6 | [2+2] cycloaddition |
| COC=C=CCS(=O)O | 38.9 ± 0.6 | 19.4 ± 0.6 | addition |
| C=C=CC(OC)S(=O)O | 41.6 ± 0.6 | 22.4 ± 0.6 | addition |
| C=C=CC(OC)O[SH]=O | 51.9 ± 0.6 | 33.1 ± 0.6 | addition |
| C=C/C(=C\OC)S(=O)O | 54.2 ± 0.6 | 4.7 ± 0.6 | addition |

**CCC[C@H]1C[C@@]12SCC[C@@H]2C**

| product | barrier (kcal/mol) | reaction energy (kcal/mol) | kind |
|---|---|---|---|
| CCCCCC1=C(C)CCS1 | 71.9 ± 2.1 | -10.1 ± 0.8 |  |
| CCCC(C)C1=C(C)CCS1 | 73.1 ± 2.2 | -11.0 ± 0.8 |  |

**C=C=CC1(C)CCC1**

| product | barrier (kcal/mol) | reaction energy (kcal/mol) | kind |
|---|---|---|---|
| C#C/C=C(\C)CCC | 68.9 ± 0.3 | -7.5 ± 0.3 |  |

**C/C(C=N)=N/S.C1PC2CN1O2**

| product | barrier (kcal/mol) | reaction energy (kcal/mol) | kind |
|---|---|---|---|
| C/C(CNP1CN2CC1O2)=N/S | 60.8 ± 0.8 | -28.1 ± 0.8 | addition |

**C[C@H]1C(=C=O)P(N)N(C)[C@H]1N**

| product | barrier (kcal/mol) | reaction energy (kcal/mol) | kind |
|---|---|---|---|
| C[C@@H](C=C=O)[C@H](N)N(C)P=N | 58.8 ± 0.9 | 20.3 ± 0.8 |  |
| CN1[C@@H](N)[C@H]2C[C@@]2(C=O)P1N | 74.1 ± 0.8 | 5.5 ± 0.8 |  |
| C=CC(N)N(C)P(N)C=C=O | 86.0 ± 0.8 | 22.2 ± 0.8 |  |
| CCC(=C=O)P(N)N(C)C=N | 99.6 ± 0.8 | 6.8 ± 0.8 |  |